Calculated reactions, lowest barriers found (electronic energies, gas phase; relative to separate molecules; ±4 kJ/mol)

Reactant: C=CCc1ccccn1.C=[N+](C)[O-]
Product: C=CCC1=CC=CC2ON(C)CN12
Barrier: 83 kJ/mol
Reaction energy: 11 kJ/mol

Reactant: C=CCc1ccccn1.C=[N+](C)[O-]
Product: C=CCC12C=CC=CN1CN(C)O2
Barrier: 131 kJ/mol
Reaction energy: 4 kJ/mol

Reactant: C=CCc1ccccn1.C=[N+](C)[O-]
Product: C=CCCN(C)Oc1ccccn1
Barrier: 313 kJ/mol
Reaction energy: -79 kJ/mol

Reactant: CC1C(=S)N1C.F/C(Br)=C/S
Product: C[C@@H]1N(C)[C@@]1(S)[C@](F)(Br)C=S
Barrier: 86 kJ/mol
Reaction energy: -91 kJ/mol